Calculated start, saddle point and product (electronic energies, gas phase; ±0.02 eV)

CC1N=CC(S)=N1 → CC1N=CC(=S)N1 ([1,3] hydrogen shift)

Start (Å)
C 0.27 1.77 0.64
C -0.36 0.74 -0.28
N -1.43 0.02 0.41
C -1.10 -1.22 0.34
C 0.18 -1.36 -0.40
S 0.94 -2.90 -0.68
N 0.62 -0.22 -0.77
H -0.47 2.51 0.94
H 0.65 1.27 1.53
H 1.10 2.26 0.13
H -0.81 1.24 -1.15
H -1.68 -2.02 0.76
H 1.99 -2.39 -1.33

Saddle point (Å), 1.49 eV above the start
C 0.42 1.65 0.57
C -0.29 0.65 -0.32
N -1.41 0.03 0.38
C -1.21 -1.24 0.39
C 0.05 -1.58 -0.29
S 1.02 -2.91 -0.71
N 0.59 -0.46 -0.71
H -0.27 2.44 0.86
H 0.79 1.16 1.47
H 1.26 2.09 0.04
H -0.68 1.13 -1.21
H -1.90 -1.94 0.85
H 1.53 -1.32 -1.16

Product (Å), -0.37 eV from the start
C 0.42 1.61 0.57
C -0.27 0.60 -0.32
N -1.37 -0.05 0.37
C -1.14 -1.31 0.36
C 0.12 -1.69 -0.33
S 0.74 -3.19 -0.53
N 0.61 -0.50 -0.72
H -0.27 2.39 0.85
H 0.79 1.12 1.47
H 1.27 2.06 0.04
H -0.67 1.09 -1.21
H -1.80 -2.04 0.81
H 1.47 -0.40 -1.21

Changing bonds at start, saddle and product (Å; atoms numbered as listed): S6–H13 1.34, 1.72, 2.96; N7–H13 2.62, 1.36, 1.00


C=C(Cl)CC(O)OC[SiH3] → C=C(C)Cl.O=COC[SiH3]

Start (Å)
C -0.30 -3.16 -1.90
C -0.60 -2.39 -0.86
Cl -1.97 -2.79 0.14
C 0.15 -1.17 -0.43
C -0.68 0.11 -0.49
O -1.10 0.41 -1.77
O 0.10 1.19 -0.01
C 0.09 1.33 1.40
Si 1.12 2.85 1.83
H -0.88 -4.03 -2.15
H 0.56 -2.91 -2.52
H 1.02 -1.04 -1.07
H 0.50 -1.31 0.60
H -1.59 0.02 0.11
H -0.32 0.55 -2.32
H -0.93 1.44 1.77
H 0.51 0.45 1.90
H 2.49 2.67 1.33
H 0.51 4.05 1.24
H 1.15 2.98 3.30

Saddle point (Å), 1.73 eV above the start
C -0.47 -2.34 -2.02
C -0.69 -2.39 -0.64
Cl -2.15 -3.13 -0.07
C -0.06 -1.50 0.22
C -0.86 0.17 -0.38
O -1.22 0.08 -1.60
O 0.17 1.07 -0.15
C 0.40 1.35 1.23
Si 1.48 2.89 1.33
H -1.06 -2.98 -2.66
H 0.56 -2.17 -2.33
H 0.96 -1.24 -0.05
H -0.27 -1.56 1.28
H -1.64 0.23 0.39
H -0.93 -1.10 -2.04
H -0.55 1.52 1.75
H 0.90 0.51 1.73
H 2.77 2.65 0.66
H 0.78 4.03 0.70
H 1.72 3.19 2.76

Product (Å), -0.11 eV from the start
C -0.10 -2.51 -1.91
C -0.22 -2.38 -0.43
Cl -1.81 -2.74 0.18
C 0.73 -2.01 0.42
C -1.30 0.69 -0.74
O -1.53 0.48 -1.89
O -0.36 1.56 -0.34
C -0.16 1.64 1.08
Si 1.08 3.02 1.41
H -0.36 -3.52 -2.22
H 0.92 -2.29 -2.21
H 1.72 -1.78 0.04
H 0.55 -1.95 1.48
H -1.83 0.21 0.09
H -0.77 -1.81 -2.41
H -1.10 1.85 1.59
H 0.22 0.69 1.46
H 2.35 2.72 0.71
H 0.53 4.30 0.94
H 1.31 3.07 2.86

Changing bonds at start, saddle and product (Å; atoms numbered as listed): C4–C5 1.53, 1.95, 3.57; O6–H15 0.96, 1.29, 2.47; C1–H15 3.74, 1.31, 1.09